[1,3] shift of a group, calculated (gas phase, no zero-point energy; closed-shell steps only)

reaction energy, barrier in kcal/mol
CC(C#[O+])([N+](=O)[O-])[Si](C)(C)C → CC(=C=O)[N+](=O)O[Si](C)(C)C: -26.7 ± 0.8, 16.3 ± 0.8
C=C1C2=C(C)[C@@H](CCO2)[Si@@H]1C → C=C=C1OCC[C@H]2[Si@@H](C)[C@@]12C: -9.5 ± 0.8, 34.5 ± 2.2
C=C(OC)OC(C)=O → COC(=O)CC(C)=O: -19.0 ± 0.3, 40.2 ± 0.3
C=NC(F)Cl → F/C=N/CCl: -6.6 ± 0.3, 40.4 ± 0.3
C=C1OCC1CCl → O=C1CCC1CCl: -17.6 ± 0.5, 55.0 ± 2.1
CC#CSC=O → CC#COC=S: 23.0 ± 0.4, 61.2 ± 0.4